Easiest reactions found, calculated (electronic energies, gas phase; products apart; closed-shell steps only; machine-learned potential)

Reactions of N#Cc1ccc(CCCBr)cc1
→ Br.C=CCc1ccc(C#N)cc1: Ea = 253 ± 4 kJ/mol; reaction energy 94 ± 4 kJ/mol

Reactions of CSCCC(Br)C1CCC1
→ CSCC[C@@H]1CCC[C@H]1Br: Ea = 214 ± 3 kJ/mol; reaction energy -82 ± 3 kJ/mol
→ C=C(CC)C(Br)CCSC: Ea = 339 ± 9 kJ/mol; reaction energy -19 ± 3 kJ/mol
→ CC/C=C/C(Br)CCSC: Ea = 343 ± 9 kJ/mol; reaction energy -18 ± 3 kJ/mol
→ CC/C=C\C(Br)CCSC: Ea = 345 ± 9 kJ/mol; reaction energy -12 ± 3 kJ/mol

Reactions of O=[N+]([O-])O[C@@H]1C[C@H](Cc2ccccc2)CO1
→ C1=CC(Cc2ccccc2)CO1.O=[N+]([O-])O: Ea = 144 ± 5 kJ/mol; reaction energy 89 ± 5 kJ/mol
→ O=C1CC(Cc2ccccc2)CO1.O=NO: Ea = 186 ± 5 kJ/mol; reaction energy -147 ± 5 kJ/mol

Reactions of COC(=O)C(Br)CCC(F)F
→ COC(=O)C(Br)C/C=C/F.F: Ea = 289 ± 3 kJ/mol; reaction energy 92 ± 3 kJ/mol
→ CO/C(O)=C(/Br)CCC(F)F: Ea = 314 ± 3 kJ/mol; reaction energy 102 ± 3 kJ/mol
→ C=CC(F)F.CO/C(O)=C/Br: Ea = 322 ± 3 kJ/mol; reaction energy 227 ± 3 kJ/mol
→ CO.O=C=C(Br)CCC(F)F: Ea = 331 ± 3 kJ/mol; reaction energy 194 ± 3 kJ/mol
→ COC(=O)[C@@H](Br)C[C@@H](F)CF: Ea = 445 ± 3 kJ/mol; reaction energy 43 ± 3 kJ/mol

Reactions of NC(=O)[C@@H]1CO[C@H](OO)C1
→ NC(=O)C(CO)C/C=[O+]\[O-]: Ea = 189 ± 3 kJ/mol; reaction energy 151 ± 3 kJ/mol
→ N=C(O)[C@@H]1CO[C@H](OO)C1: Ea = 198 ± 3 kJ/mol; reaction energy 54 ± 3 kJ/mol
→ NC(=O)C1C=COC1.OO: Ea = 268 ± 3 kJ/mol; reaction energy 110 ± 3 kJ/mol
→ N=C=O.OOC1CCCO1: Ea = 381 ± 3 kJ/mol; reaction energy 71 ± 3 kJ/mol

Reactions of C#CC(C)(N)N
→ C#C.CC(=N)N: Ea = 223 ± 2 kJ/mol; reaction energy 39 ± 2 kJ/mol
→ C#CC(C)=N.N: Ea = 239 ± 2 kJ/mol; reaction energy 40 ± 2 kJ/mol
→ C#CC(=C)N.N: Ea = 297 ± 2 kJ/mol; reaction energy 55 ± 2 kJ/mol
→ C=C1NC1(C)N: Ea = 370 ± 2 kJ/mol; reaction energy 13 ± 2 kJ/mol
→ C.C#CC(=N)N: Ea = 396 ± 9 kJ/mol; reaction energy 37 ± 2 kJ/mol

Reactions of C=CCCC(C=C)OC(C)=O
→ CC(=O)OC1CC=CCCC1: Ea = 202 ± 2 kJ/mol; reaction energy -80 ± 2 kJ/mol
→ C=CCC[C@@H]1OC(=C)O[C@@H]1C: Ea = 260 ± 2 kJ/mol; reaction energy 49 ± 2 kJ/mol
→ C=C=CCCC=C.CC(=O)O: Ea = 261 ± 2 kJ/mol; reaction energy 109 ± 2 kJ/mol
→ C=CCCC(C=C)OC.[C-]#[O+]: Ea = 468 ± 2 kJ/mol; reaction energy 120 ± 2 kJ/mol

Reactions of ClCC1(CCl)CO1
→ O=CC(CCl)CCl: Ea = 250 ± 9 kJ/mol; reaction energy -81 ± 2 kJ/mol
→ ClCC1(Cl)COC1: Ea = 255 ± 2 kJ/mol; reaction energy 6 ± 2 kJ/mol
→ OC/C(=C/Cl)CCl: Ea = 267 ± 2 kJ/mol; reaction energy -36 ± 2 kJ/mol
→ OC/C(=C\Cl)CCl: Ea = 276 ± 2 kJ/mol; reaction energy -36 ± 2 kJ/mol
→ O=C(CCl)CCCl: Ea = 308 ± 9 kJ/mol; reaction energy -96 ± 2 kJ/mol
→ Cl.ClC[C@@]12C[C@@H]1O2: Ea = 311 ± 2 kJ/mol; reaction energy 215 ± 2 kJ/mol